Calculated reactions and barriers (electronic energies, gas phase; relative to separate molecules; from a machine-learned potential, ±0.7 kcal/mol)

reactant: CS[C@@H:2]1[C@@H](S)[CH2:3]1.O=CN[BH2:1]
product: CS[CH2:2]C(S)[CH2:3][BH:1]NC=O
bonds: broken B1-H4, C2-C3; formed B1-C3, H4-C2
barrier: 29.6 kcal/mol
reaction energy: -37.9 kcal/mol